Calculated reactions, lowest barriers found (gas phase, no zero-point energy; products apart; closed-shell steps only; machine-learned potential)

Start: C[C@H]1/C(=C\N)OC[C@H]1C
* C[C@H]1[C@@H](C=N)OC[C@H]1C, Ea = 290 ± 3 kJ/mol, reaction energy -4 ± 3 kJ/mol  ([1,3] hydrogen shift)
* C.CC1C=C(C=N)OC1, Ea = 297 ± 3 kJ/mol, reaction energy 53 ± 3 kJ/mol  (loss of methane)
* C[C@H]1[C@@]2(CN)OC[C@@]12C, Ea = 382 ± 9 kJ/mol, reaction energy 131 ± 3 kJ/mol

* * *

Start: CC(=O)[C@H]1C[C@@H]1Br
* CC(=O)/C=C/CBr, Ea = 213 ± 9 kJ/mol, reaction energy -29 ± 2 kJ/mol
* CC1=CC(Br)CO1, Ea = 239 ± 9 kJ/mol, reaction energy -31 ± 2 kJ/mol  ([1,3] shift of a group)
* C/C(O)=C/C=C/Br, Ea = 248 ± 2 kJ/mol, reaction energy 8 ± 2 kJ/mol
* C=C(Br)/C=C(/C)O, Ea = 266 ± 2 kJ/mol, reaction energy 4 ± 2 kJ/mol
* C=C(O)[C@H]1C[C@@H]1Br, Ea = 289 ± 2 kJ/mol, reaction energy 54 ± 2 kJ/mol  ([1,3] hydrogen shift)
* C/C(O)=C1\CC1Br, Ea = 303 ± 2 kJ/mol, reaction energy 89 ± 2 kJ/mol  ([1,3] hydrogen shift)
* C/C(O)=C1/CC1Br, Ea = 306 ± 2 kJ/mol, reaction energy 89 ± 2 kJ/mol  ([1,3] hydrogen shift)
* Br.CC(=O)C1=CC1, Ea = 316 ± 9 kJ/mol, reaction energy 194 ± 2 kJ/mol  (loss of hydrogen bromide)
* Br.CC(=O)C1C=C1, Ea = 319 ± 9 kJ/mol, reaction energy 188 ± 2 kJ/mol  (loss of hydrogen bromide)

* * *

Start: C=C[C@H]1[C@H]2[C@@H]1[C@H]2[C@H]1CO1
* C=C[C@@H]1[C@H]2[C@@H](CC=O)[C@@H]12, Ea = 251 ± 9 kJ/mol, reaction energy -87 ± 2 kJ/mol
* C=C[C@@H]1[C@H]2[C@@H](C(C)=O)[C@@H]12, Ea = 266 ± 9 kJ/mol, reaction energy -116 ± 2 kJ/mol
* C=C[C@H]1[C@@H]2/C(=C\CO)[C@H]12, Ea = 299 ± 2 kJ/mol, reaction energy -20 ± 2 kJ/mol

* * *

Start: B/C=C/C(C)(O)/C(C)=N/C
* BC=C.C/N=C(\C)C(C)=O, Ea = 325 ± 9 kJ/mol, reaction energy 49 ± 3 kJ/mol
* B/C=C/C(=O)/C(C)=N/C.C, Ea = 370 ± 3 kJ/mol, reaction energy 34 ± 3 kJ/mol  (loss of methane)
* C/C=[N+](\C)[BH2-]/C=C/C(C)=O, Ea = 386 ± 3 kJ/mol, reaction energy -96 ± 3 kJ/mol